Lowest calculated barriers found (gas phase, electronic energies; relative to separate molecules; products apart, ions in contact; closed-shell steps only)

{"reactant": "CC1=C(S)C(NS)CCO1", "reactions_kcal_mol": [{"product": "C[C@]12OCC[C@@H](NS)[C@H]1S2", "reaction_energy": 3, "barrier": 41, "error": 1}, {"product": "C=C[C@H](NS)[C@@H](S)C(C)=O", "reaction_energy": 8, "barrier": 74, "error": 1}, {"product": "C=C1OCCC=C1S.NS", "reaction_energy": 23, "barrier": 77, "error": 1}, {"product": "C=C=C(S)C(CCO)NS", "reaction_energy": 36, "barrier": 88, "error": 1}]}

{"reactant": "C/N=N\\C(Cl)=N\\OCS", "reactions_kcal_mol": [{"product": "C=N/N=C(/Cl)NOCS", "reaction_energy": -9, "barrier": 35, "error": 1, "type": "[1,5] hydrogen shift"}, {"product": "C=[N+]=[N-].SCO/N=C\\Cl", "reaction_energy": 7, "barrier": 44, "error": 1}, {"product": "C/N=N\\C1=NOCS1.Cl", "reaction_energy": -1, "barrier": 45, "error": 1, "type": "loss of hydrogen chloride"}, {"product": "C/N=N\\C(Cl)=N\\O.C=S", "reaction_energy": 20, "barrier": 49, "error": 1}, {"product": "C=NN=C=NOCS.Cl", "reaction_energy": 18, "barrier": 57, "error": 1, "type": "loss of hydrogen chloride"}, {"product": "C/N=N\\C(Cl)N=O.C=S", "reaction_energy": 40, "barrier": 60, "error": 1}]}

{"reactant": "C1OC2=C(C2)S1.SC1CN=C1Cl", "reactions_kcal_mol": [{"product": "S[C@H]1C=N[C@@]1(Cl)[C@@]12C[C@@H]1OCS2", "reaction_energy": -65, "barrier": 10, "error": 1, "type": "addition"}, {"product": "ClC1=NC[C@H]1S[C@]12C[C@H]1OCS2", "reaction_energy": -64, "barrier": 48, "error": 1, "type": "addition"}, {"product": "S[C@H]1C[C@]23C[C@@]2(N=C1Cl)SCO3", "reaction_energy": -91, "barrier": 51, "error": 2}]}

{"reactant": "N#CC[NH3+]", "reactions_kcal_mol": [{"product": "[NH+]#CCN", "reaction_energy": 12, "barrier": 59, "error": 1, "type": "[1,4] hydrogen shift"}, {"product": "N#CC=[NH2+].[H][H]", "reaction_energy": 40, "barrier": 93, "error": 1, "type": "loss of hydrogen"}]}